Isomers by computed energy, eV (gas phase, electronic energies; best shapes found; ±0.03 eV)

O=C1N(S)CN1Cl < O=C1SN1CNCl < SOC1=NCN1Cl
0.00, 0.61, 1.36

N#C[C@]1(F)O[C@@H](O)[C@H]1N < N#C[C@@H](F)O[C@@H](O)C=N < N[C@@H]1N=C=C(F)O[C@H]1O
0.00, 0.30, 2.18

C=C1OC(C)(Br)C(=O)C1=O < C=C(Br)C(=O)C(=O)C(C)=O < C=C1OCC(Br)C(=O)C1=O < C=C(O)C(=O)C(=O)C(=C)Br < CC(=O)C(=O)C1=C(Br)CO1 < CC12OCC(Br)=C(O1)C2=O
0.00, 0.20, 0.26, 0.31, 1.21, 2.40

CN1CNOC(CC=O)N1 < CN1CNOC(/C=C\O)N1 < CN(CNO)N/C=C/C=O < CN(CNO)/N=C\CC=O < CN(CNO)N[C]CC=O
0.00, 0.28, 0.40, 0.49, 1.87

CC(C)=CC=S < CC(C)C=C=S < CC1=CC1(C)S < CC1(C)C=C1S < CC(C)=C[C]S
0.00, 0.33, 1.49, 1.55, 1.87

CC(=C=S)CN(C)C < CSC#CCN(C)C < C[N+](C)(C)CC#C[S-]
0.00, 0.65, 1.38